Isomers by computed energy, kJ/mol (gas phase, electronic energies; best shapes found)

C=C1C(C)CCCN1C  0
C=CCC(C)/C(C)=N/C  58 ± 3
C=CCC(C)C(=C)NC  71 ± 3
C[C@H]1[C@@H]2CCN(C)[C@]12C  75 ± 3

CC[C@H](C(N)=O)[C@H](C)[C@@H](C)F  0
CC[C@H](C(=N)O)[C@H](C)[C@@H](C)F  47 ± 3
CC/C(=C(/N)O)[C@H](C)[C@@H](C)F  100 ± 3

Cl[C@H]1C[C@@H]2CCN1C2  0
CN1CCC=CC1Cl  9 ± 2
C/N=C\CC/C=C/Cl  96 ± 2

CCCOCCC(C)=O  0
CCCOC1(C)CCO1  58 ± 2
CCCO/C(C)=C/CO  63 ± 2

C/C=C(\N)C(O)(O)F  0
CC(O)/C(N)=C(/O)F  67 ± 2
C[C@H]1O[C@]1(N)[C@@H](O)F  75 ± 2

C=C/C(=C/CCl)SC  0
C=C/C(=C\CCl)SC  6 ± 2
CSC1=CCC1CCl  21 ± 2
CS[C@]12C[C@H]1[C@@H]2CCl  100 ± 2